Calculated reactions and barriers (gas phase, no zero-point energy; ±0.6 kcal/mol)

C[C@@H]1C[C@H:1]2[CH2:2][C@:3]1(N)[NH:4]2 → CC(C[CH:1]=[CH2:2])[C:3](N)=[NH:4] (rearrangement): broken C1-N4, C2-C3; activation energy 47.3 kcal/mol; reaction energy -9.7 kcal/mol